Isomers, calculated energies in kcal/mol (gas phase, no zero-point energy; best shapes found; ±0.8 kcal/mol)

CC(=O)NC(C(=O)O)[Si](C)(C)C  0.0
C[Si](C)(C)C(/N=C/CO)C(=O)O  30.0
C[Si](C)(C)[C@H](N[C@H]1CO1)C(=O)O  46.3
C[Si](C)(C)[C@H]([NH2+][C@H]1[CH-]O1)C(=O)O  114.5

---

CC/C(CNC)=C(/S)C=N  0.0
CC[C@]1(CNC)N[C@@H]2S[C@@H]21  14.3
CCC1(CNC)NC=C1S  16.7